Computed reactions, easiest found (gas phase, no zero-point energy; reactants and products apart; closed-shell steps only; machine-learned potential)

C=CC(F)F.CS

| product | barrier (kcal/mol) | reaction energy (kcal/mol) |
|---|---|---|
| CSCCC(F)F | 47 ± 1 | -26 ± 1 |
| CCC(S)C(F)F | 80 ± 1 | -27 ± 1 |
| FC(F)CCCS | 84 ± 1 | -27 ± 1 |


C=CF.C=[N+](C)[O-]

| product | barrier (kcal/mol) | reaction energy (kcal/mol) |
|---|---|---|
| CN1CCC(F)O1 | 13 ± 1 | -40 ± 1 |
| CN1CC(F)CO1 | 15 ± 1 | -31 ± 1 |


COP(=O)(OC)O/C=C/CO

| product | barrier (kcal/mol) | reaction energy (kcal/mol) |
|---|---|---|
| C#CCO.COP(=O)(O)OC | 58 ± 1 | +28 ± 1 |
| COP1(O)(OC)O/C1=C/CO | 63 ± 1 | +45 ± 1 |
| CO[P+](O)(OC)O/C=C/[CH-]O | 75 ± 1 | +74 ± 1 |
| C=COP(=O)(OC)OC.C=O | 78 ± 2 | +20 ± 1 |
| COP1(=O)OCC(CCO)O1 | 99 ± 1 | -18 ± 1 |
| C=O.CO[PH](=O)O/C=C/CO | 108 ± 1 | +45 ± 1 |


C=Cc1ccc(OC)cc1.C=P

| product | barrier (kcal/mol) | reaction energy (kcal/mol) |
|---|---|---|
| COC1=CC2PCCC=C2C=C1 | 17 ± 1 | -20 ± 1 |
| C=CC1=C[C@@H]2PC[C@H]1C=C2OC | 18 ± 1 | -7 ± 1 |
| C=CC1=CCC(OC)(P=C)C=C1 | 49 ± 1 | +10 ± 1 |
| C=CC1(CP)C=C=C(OC)C=C1 | 80 ± 1 | +51 ± 1 |


NCC(CB(O)O)C(N)=O

| product | barrier (kcal/mol) | reaction energy (kcal/mol) |
|---|---|---|
| NC[C@@H]1CB(O)O[C@]1(N)O | 44 ± 1 | +12 ± 1 |
| N=C(O)C(CN)CB(O)O | 46 ± 1 | +14 ± 1 |
| C=N.N/C(O)=C/CB(O)O | 50 ± 1 | +48 ± 1 |
| NC/C(CB(O)O)=C(/N)O | 55 ± 1 | +19 ± 1 |
| C=C(CB(O)O)C(N)=O.N | 61 ± 1 | +7 ± 1 |
| NC/C(CB(O)O)=C(\N)O | 75 ± 1 | +21 ± 1 |
| N=C=O.NCCCB(O)O | 89 ± 1 | +19 ± 1 |
| C=N.NC(=O)CCB(O)O | 97 ± 1 | +23 ± 1 |


CNOC(C)(C)C(C)N

| product | barrier (kcal/mol) | reaction energy (kcal/mol) |
|---|---|---|
| CC(C)=O.CC=N.CN | 51 ± 2 | -9 ± 1 |
| C=N.CC(N)C(C)(C)O | 58 ± 1 | -19 ± 1 |
| C=C(C)C(C)N.CNO | 68 ± 1 | +20 ± 1 |


C=CCF.FB(F)F

| product | barrier (kcal/mol) | reaction energy (kcal/mol) |
|---|---|---|
| FCC(F)CB(F)F | 34 ± 1 | +15 ± 1 |
| FCC(CF)B(F)F | 39 ± 1 | +18 ± 1 |
| C=C(C)F.FB(F)F | 49 ± 1 | -7 ± 1 |
| C=C(CF)B(F)F.F | 53 ± 1 | +29 ± 1 |
| F.FC/C=C\B(F)F | 55 ± 1 | +29 ± 1 |
| C=CC(F)B(F)F.F | 66 ± 1 | +36 ± 1 |


C=COc1ccccc1.NN

| product | barrier (kcal/mol) | reaction energy (kcal/mol) |
|---|---|---|
| CC(NN)Oc1ccccc1 | 49 ± 1 | -28 ± 1 |
| C=COC1=CC(NN)CC=C1 | 66 ± 1 | +13 ± 1 |


C=CCl.P

| product | barrier (kcal/mol) | reaction energy (kcal/mol) |
|---|---|---|
| PCCCl | 49 ± 1 | -27 ± 1 |


C=C(CBr)C(C)=C=C(C)S

| product | barrier (kcal/mol) | reaction energy (kcal/mol) |
|---|---|---|
| CC(=S)C1=C(C)C1(C)CBr | 38 ± 1 | +11 ± 1 |
| C=C(CBr)C(C)C1=C(C)S1 | 59 ± 1 | +15 ± 1 |
| C=C(S)/C=C(/C)C(=C)CBr | 66 ± 1 | -7 ± 1 |


C=C1COC(=C)C(C)(N)C1

| product | barrier (kcal/mol) | reaction energy (kcal/mol) |
|---|---|---|
| C=C1CCC(=O)C(C)(N)C1 | 39 ± 1 | -22 ± 1 |
| C=C1C[C@@](C)(N)[C@]2(C)O[C@H]12 | 81 ± 2 | 0 ± 1 |


C=COC.O

| product | barrier (kcal/mol) | reaction energy (kcal/mol) |
|---|---|---|
| COC(C)O | 49 ± 1 | -19 ± 1 |
| COCCO | 68 ± 1 | -9 ± 1 |
| C=CO.CO | 73 ± 1 | +5 ± 1 |